Computed reactions, easiest found (gas phase, no zero-point energy; reactants and products apart; machine-learned potential)

product, reaction energy, barrier (kJ/mol)

Start: C=COC(=C)C(O)O
C=COC(=C)C=O.O	38 ± 1	190 ± 1
C=CO[C@]1(C)O[C@H]1O	31 ± 1	234 ± 1
C#C.CC(=O)C(O)O	75 ± 1	250 ± 1
OC(O)=C1CCCO1	-69 ± 1	272 ± 8
C=C1OCCOC1O	-29 ± 1	321 ± 1
C#CC(O)O.C=CO	140 ± 1	355 ± 1


Start: C=CO/C=N\C.NCCC#CBr
C=COC(N=C)/C(Br)=C/CCN	-154 ± 4	162 ± 4


Start: C[C@H]1CN[C@H]([C@@](Cl)(Br)C=S)O1
CC1CN=CO1.S/C=C(\Cl)Br	36 ± 3	86 ± 3
Br.CC1CN/C(=C(\Cl)C=S)O1	-16 ± 3	190 ± 9
Br.C[C@H]1CN=C([C@@H](Cl)C=S)O1	-2 ± 3	202 ± 3
C[C@H]1CN[C@H](C(Br)=C=S)O1.Cl	68 ± 3	287 ± 3
C=CCN[C@@H](O)[C@@](Cl)(Br)C=S	58 ± 3	288 ± 3
C[C@H](O)C/N=C/[C@@](Cl)(Br)C=S	28 ± 3	290 ± 3
C/C=C/N[C@@H](O)[C@@](Cl)(Br)C=S	31 ± 3	328 ± 3


Start: O=C(F)SN1CO1
O=C(F)/[S+]=N/C[O-]	90 ± 9	96 ± 9
O=C(F)OCN=S	-149 ± 9	122 ± 9
C=[N+]([O-])SC(=O)F	-17 ± 2	179 ± 2


Start: BrC1=COCC=C1
C=C/C=C(/Br)C=O	3 ± 2	99 ± 2
BrC1=CC=COC1	-11 ± 2	198 ± 2
Br[C@H]1[C@@H]2C=CO[C@H]12	47 ± 2	222 ± 2
BrC1=CC[C@H]2O[C@@H]12	35 ± 2	300 ± 2


Start: ClC12CN1N2.N/C=C\ON
NO/C=C\NCC1(Cl)NN1	-178 ± 3	142 ± 3


Start: C/C=C(C)\C(P)=C\C
C=C/C(C)=C(/P)CC	0 ± 2	165 ± 2


Start: Cc1cn[nH]c1Cl.FC#CC(F)S
C[C@]1(/C(F)=C/[C@@H](F)S)C=NN=C1Cl	-151 ± 4	185 ± 4
C[C@]1(C(=N)Cl)C=NC([C@H](F)S)=C1F	-234 ± 4	297 ± 9